Computed activation energies (electronic energies, gas phase; relative to separate molecules)

Reactions of NCCC(=O)Cl.NN
1. NCCC(O)(Cl)NN; activation energy 1.50 ± 0.02 eV  (addition)


Reactions of C=[N+](C)[O-].O=C(Cl)CB(O)O
1. CN(O)COB(O)CC(=O)Cl; activation energy 0.80 ± 0.03 eV  (addition)
2. C=[N+]([CH2-])OB(O)CC(=O)Cl.O; activation energy 1.50 ± 0.03 eV
3. C=NOC(Cl)(CB(O)O)OC; activation energy 2.93 ± 0.03 eV


Reactions of CC1(C)OCB(O)CB1O
1. C=C(C)B(O)CB(O)CO; activation energy 2.20 ± 0.03 eV
2. C=C(C)OCB(O)CBO; activation energy 2.24 ± 0.03 eV


Reactions of C=C(C(=O)Br)N(C)NC
1. C/N=C(/C)C(=O)Br.C=N; activation energy 1.81 ± 0.03 eV
2. C=C1N(C)N(C)C1(O)Br; activation energy 2.12 ± 0.03 eV
3. C=NC(=C)C(=O)Br.CN; activation energy 2.91 ± 0.03 eV  (loss of methylamine)


Reactions of CO.O=C(Cl)CCl
1. COC(=O)CCl.Cl; activation energy 0.64 ± 0.02 eV
2. COC(O)(Cl)CCl; activation energy 1.52 ± 0.02 eV  (addition)


Reactions of COC#COC(C)(N)F
1. CC(=N)F.COC=C=O; activation energy 1.04 ± 0.03 eV
2. C=C(N)F.COC=C=O; activation energy 1.52 ± 0.03 eV
3. COC#COC(C)=N.F; activation energy 1.86 ± 0.03 eV  (loss of hydrogen fluoride)


Reactions of O=C(F)C1=C(S)S1
1. O=C(F)C(S)=C=S; activation energy 1.29 ± 0.02 eV
2. O=C=C(F)C(=S)S; activation energy 1.47 ± 0.02 eV
3. FC1=C=C(S)SO1; activation energy 1.92 ± 0.09 eV  ([1,3] shift of a group)
4. [O-][C]C1=C(S)[S+]1F; activation energy 2.45 ± 0.02 eV  ([1,3] shift of a group)


Reactions of O=C(Cl)CC(F)F.S
1. Cl.O=C(S)CC(F)F; activation energy 1.30 ± 0.02 eV
2. OC(S)(Cl)CC(F)F; activation energy 1.97 ± 0.02 eV  (addition)